Loss of bromide, calculated barrier and reaction energy (gas phase, electronic energies; products in contact; closed-shell steps only; from a machine-learned potential, ±0.6 kcal/mol)

barrier, reaction energy in kcal/mol
C[SiH2]C1=NCC[C@@H](O)[C@]1(N)Br>>C[SiH2]C1=C(N)C(O)CC=[NH+]1.[Br-]  33.2  +2.1
C=N[C@@](C)(CN)[C@H](C)Br>>C=CC(C)(C[NH3+])N=C.[Br-]  61.1  +6.9
CC(N)(Br)CCN>>C/C([NH3+])=C/CN.[Br-]  68.9  +8.7
CC(N)(Br)CCN>>C=C([NH3+])CCN.[Br-]  70.4  +10.0